Computed reactions, easiest found (gas phase, electronic energies; reactants and products apart; closed-shell steps only; from a machine-learned potential, ±0.6 kcal/mol)

C=CCCCF.Cn1[nH]nc(F)os1

| product | reaction energy (kcal/mol) | barrier (kcal/mol) | kind |
|---|---|---|---|
| CN1N=NC(F)(CCCCCF)OS1 | -27.2 | 39.1 | addition |

---

C=C(C)C#CC(C)F

| product | reaction energy (kcal/mol) | barrier (kcal/mol) | kind |
|---|---|---|---|
| C=CC#CC(=C)C.F | 10.9 | 60.7 | loss of hydrogen fluoride |
| CC(C)=C=C=C(C)F | 6.2 | 68.2 | [1,5] hydrogen shift |
| CC=C=C=C(C)CF | 9.1 | 79.0 | [1,5] shift of a group |